Lowest calculated barriers found (gas phase, no zero-point energy; ±0.5 kcal/mol)

# SSc1nc[nH]n1
→ [S-]Sc1n[nH+]c[nH]1: barrier 17.8 kcal/mol, energy change +16.4 kcal/mol
→ SSc1ncn[nH]1: barrier 51.9 kcal/mol, energy change -0.5 kcal/mol
→ SSC1=NCN=N1: barrier 55.4 kcal/mol, energy change +26.5 kcal/mol
→ S=c1nc[nH]n1S: barrier 58.1 kcal/mol, energy change +30.5 kcal/mol